Calculated reactions (gas phase, no zero-point energy; relative to separate molecules; closed-shell steps only; machine-learned potential)

C=CO/N=C\C.CC(=N)CCl

| product | barrier (kcal/mol) | kind |
|---|---|---|
| C=CON(C=C)C(C)(N)CCl | 30.5 ± 0.8 | addition |
| C/C=N\OC(C)N/C(C)=C\Cl | 37.9 ± 0.8 | addition |

CC1=CC(=C=O)C(C=O)NO1

| product | barrier (kcal/mol) | kind |
|---|---|---|
| CC(=O)/C=C1/C(=O)NC1C=O | 24.9 ± 2.2 | [1,5] shift of a group |
| CC1=CC2=C(COC2=O)NO1 | 32.9 ± 0.8 |  |
| CC1=CC2C(=O)OC=C2NO1 | 40.7 ± 0.8 |  |

FC(F)=C=C=S

| product | barrier (kcal/mol) | kind |
|---|---|---|
| FC#CC(F)=S | 72.8 ± 0.4 | [1,3] shift of a group |

CNC1=C(N)OC1C

| product | barrier (kcal/mol) | kind |
|---|---|---|
| C/C=C(\NC)C(N)=O | 19.4 ± 0.6 | ring opening |
| C/C=C(/NC)C(N)=O | 23.2 ± 0.6 | ring opening |
| CNC(=C=N)C(C)O | 68.9 ± 0.6 |  |

C1N[C@@H]2S[C@@H]2O1

| product | barrier (kcal/mol) | kind |
|---|---|---|
| S=C1CNCO1 | 45.0 ± 0.4 |  |
| SC1=COCN1 | 47.1 ± 0.4 |  |
| S=C1COCN1 | 47.1 ± 0.4 |  |
| SC1=CNCO1 | 47.7 ± 0.4 |  |
| SC1C=NCO1 | 53.6 ± 0.4 |  |

CCCC(C)=C=NC=O

| product | barrier (kcal/mol) | kind |
|---|---|---|
| CCC1C(C)=C1/N=C\O | 46.3 ± 0.7 |  |
| CCCC1=C(/N=C\O)C1 | 47.7 ± 0.8 |  |
| C[C@@H]1C[C@]1(C)/C=N/C=O | 51.9 ± 0.6 |  |
| C=CC.CC#CNC=O | 55.8 ± 0.7 | loss of propene |
| CC/C=C(C)/C=N/C=O | 59.1 ± 0.6 | [1,3] hydrogen shift |
| C=C(CCC)C1=NC1O | 59.3 ± 0.7 |  |
| CC/C=C(C)/C=N\C=O | 62.6 ± 0.6 | [1,3] hydrogen shift |
| C=C(/C=N/C=O)CCC | 64.3 ± 0.6 | [1,3] hydrogen shift |

O=C=C1CCNS1

| product | barrier (kcal/mol) | kind |
|---|---|---|
| C=C1SC1=O.C=N | 48.6 ± 0.5 |  |
| O=C1NCCC1=S | 51.5 ± 0.5 | [1,3] shift of a group |
| N=CCC(=S)C=O | 63.7 ± 0.6 |  |
| O=C=CCCN=S | 67.0 ± 0.6 |  |
| C=NSC(C)=C=O | 99.8 ± 0.5 |  |

C[SiH2]C/N=N/C(C)/C(O)=C/O

| product | barrier (kcal/mol) | kind |
|---|---|---|
| C[SiH2]C/[NH+]=N/C(C)/C([O-])=C/O | 23.3 ± 0.8 | [1,5] hydrogen shift |
| C[SiH2]/C=N\NC(C)/C(O)=C/O | 63.1 ± 0.8 | [1,3] hydrogen shift |
| C[SiH2]C/N=N/C(C)=C=CO.O | 83.7 ± 0.8 | loss of water |